Retro-[4+2] cycloaddition: 10 computed examples (gas phase, electronic energies; products apart; closed-shell steps only; machine-learned potential)

reaction energy in kJ/mol
CC#CC1=NOCOC1 → C=C(C#CC)N=O.C=O: +151 ± 3
CC1=NCNC(C)O1 → C=NC(C)=O.CC=N: +121 ± 2
O=C1C=CCNC1 → C=CC=C=O.C=N: +170 ± 2
CC1=C(F)CCCC1=O → C=C.C=C(F)C(C)=C=O: +238 ± 3
NC(Cl)C(=O)C1=C=NCCS1 → C=NC#CC(=O)C(N)Cl.C=S: +179 ± 3
C=C=C1NC=NOC1Cl → C=C=C=CCl.N=CN=O: +251 ± 9
CC1=C(O)CSC(C)(S)O1 → C=C(O)C(C)=O.CC(=S)S: +30 ± 3
NC1=C=NCCC1=O → C=C=O.C=NC#CN: +162 ± 2
CCC(F)(F)C1=CCNCC1 → C=CC(=C)C(F)(F)CC.C=N: +155 ± 3
N#CC1=CNCCO1 → C=C.N#CC(=O)C=N: +124 ± 2